Lowest calculated barriers found (electronic energies, gas phase; reactants and products apart; closed-shell steps only)

Reactions of C[C@@H]1N[C@H]1Br

| product | reaction energy (kcal/mol) | barrier (kcal/mol) |
|---|---|---|
| Br.CC1C=N1 | 27.4 ± 0.4 | 44.5 ± 0.4 |
| CC(Br)C=N | -16.7 ± 0.3 | 46.0 ± 0.4 |
| CC/N=C/Br | -10.3 ± 0.4 | 61.2 ± 0.4 |
| C=CC(N)Br | -14.2 ± 0.4 | 68.7 ± 0.3 |
| C/C=N/CBr | -14.6 ± 0.3 | 72.5 ± 0.4 |

Reactions of COC1(Cl)CCSC1

| product | reaction energy (kcal/mol) | barrier (kcal/mol) |
|---|---|---|
| COC1=CSCC1.Cl | 17.9 ± 0.6 | 35.0 ± 0.6 |
| COC1=CCSC1.Cl | 17.2 ± 0.6 | 35.8 ± 0.6 |
| CCl.O=C1CCSC1 | 4.3 ± 0.6 | 70.9 ± 0.6 |
| C=CC(Cl)(CS)OC | 20.5 ± 0.6 | 75.8 ± 2.1 |

Reactions of CC(=O)C(F)Cl.[SiH3]C1=CCO1

| product | reaction energy (kcal/mol) | barrier (kcal/mol) |
|---|---|---|
| C=C(O[C@@]1([SiH3])CCO1)[C@@H](F)Cl | -10.1 ± 0.8 | 29.1 ± 0.8 |
| C[C@@H](O[SiH2]C1=CCO1)[C@@H](F)Cl | -44.7 ± 0.8 | 32.3 ± 0.8 |

Reactions of C[C@@]1(CCl)SC[C@@H](Cl)C1=S

| product | reaction energy (kcal/mol) | barrier (kcal/mol) |
|---|---|---|
| C[C@@]1(Cl)CSC[C@@H](Cl)C1=S | 0.5 ± 0.7 | 44.9 ± 0.7 |
| CC1(CCl)[SH+]CC(Cl)=C1[S-] | 41.5 ± 0.7 | 52.6 ± 0.7 |
| CC1(CCl)SC=CC1=S.Cl | 4.6 ± 0.7 | 60.0 ± 0.7 |
| C[C@]1(Cl)CC(=S)[C@H](Cl)CS1 | -3.4 ± 0.7 | 66.6 ± 0.7 |
| C=C(CCl)C(=S)C(Cl)CS | 18.9 ± 0.7 | 71.9 ± 0.8 |
| S=C1[C@H](CCl)CSC[C@H]1Cl | -0.5 ± 0.7 | 98.7 ± 0.8 |

Reactions of B[C@@H]1C(=O)NC(=O)[C@H]1CF

| product | reaction energy (kcal/mol) | barrier (kcal/mol) |
|---|---|---|
| O=C1[NH+]=C(O)[C@]2(CF)[BH2-][C@H]12 | 14.2 ± 0.7 | 63.6 ± 0.7 |

Reactions of N#CC1=C(Cl)CCS1

| product | reaction energy (kcal/mol) | barrier (kcal/mol) |
|---|---|---|
| N#CC(=S)C1(Cl)CC1 | 27.0 ± 0.6 | 66.5 ± 2.1 |
| C/C=C(/Cl)C(=S)C#N | 20.2 ± 0.6 | 75.9 ± 0.6 |
| C=CC(Cl)C(=S)C#N | 23.1 ± 0.6 | 80.9 ± 0.6 |
| N=C=C1SCC=C1Cl | 24.4 ± 0.6 | 99.0 ± 0.6 |

Reactions of C=CCCCC(O)F

| product | reaction energy (kcal/mol) | barrier (kcal/mol) |
|---|---|---|
| C=CCCCC=O.F | 11.1 ± 0.6 | 44.1 ± 0.6 |
| C=CCC/C=C/O.F | 19.9 ± 0.6 | 57.6 ± 0.6 |
| C=CC.C=CC(O)F | 25.4 ± 0.6 | 58.8 ± 0.6 |
| FC1CCCCCO1 | -9.2 ± 0.6 | 64.8 ± 0.6 |
| C=CCCC.O=CF | 9.1 ± 0.6 | 89.4 ± 0.6 |
| OC(F)C1CCCC1 | -16.2 ± 0.6 | 101.0 ± 0.6 |

Reactions of C=CCOC(=S)CSC

| product | reaction energy (kcal/mol) | barrier (kcal/mol) |
|---|---|---|
| C=CCSC(=O)CSC | -12.6 ± 0.6 | 44.8 ± 0.6 |
| C=CCOC(=C)S.C=S | 42.4 ± 0.6 | 50.5 ± 0.6 |
| C=CC=O.CSCC=S | 18.6 ± 0.6 | 72.4 ± 0.6 |
| C=C/C=[O+]\C([S-])CSC | 54.8 ± 2.1 | 72.6 ± 0.6 |